Calculated start, saddle point and product (electronic energies, gas phase; ±0.5 kcal/mol)

SCC1=CCC=C1 → SCC1=CC=CC1 ([1,5] hydrogen shift)

Start (Å)
S -1.13 -2.72 -0.64
C -1.54 -0.95 -0.57
C -0.41 -0.11 -0.09
C 0.19 0.90 -0.76
C 1.28 1.48 0.09
C 1.21 0.66 1.34
C 0.24 -0.26 1.22
H -0.09 -2.59 -1.47
H -1.88 -0.61 -1.54
H -2.38 -0.90 0.12
H -0.06 1.24 -1.75
H 1.11 2.54 0.30
H 2.26 1.41 -0.39
H 1.86 0.80 2.19
H -0.04 -1.00 1.95

Saddle point (Å), 30.8 kcal/mol above the start
S -1.42 -2.61 -0.67
C -1.59 -0.80 -0.45
C -0.34 -0.13 -0.01
C 0.37 0.83 -0.76
C 1.52 1.27 0.06
C 1.45 0.55 1.26
C 0.33 -0.29 1.21
H -0.36 -2.55 -1.48
H -1.96 -0.36 -1.37
H -2.38 -0.71 0.30
H 0.21 1.10 -1.80
H 0.39 1.93 -0.07
H 2.31 1.91 -0.30
H 2.12 0.67 2.10
H -0.00 -0.93 2.01

Product (Å), 2.4 kcal/mol from the start
S -1.60 -2.45 -0.63
C -1.65 -0.65 -0.31
C -0.34 -0.07 0.11
C 0.36 1.01 -0.68
C 1.60 1.26 0.11
C 1.61 0.45 1.19
C 0.41 -0.38 1.19
H -0.55 -2.43 -1.46
H -2.02 -0.15 -1.20
H -2.40 -0.55 0.47
H 0.58 0.67 -1.70
H -0.26 1.90 -0.77
H 2.35 1.99 -0.15
H 2.38 0.41 1.94
H 0.17 -1.13 1.92

Changing bonds at start, saddle and product (Å; atoms numbered as listed): C5-H12 1.09, 1.31, 2.16; C4-H12 2.16, 1.30, 1.09